Substituent effects on [R]CN=C=O with acetaldehyde enolate (substitution at carbon), calculated (gas phase, no zero-point energy; relative to the pair in contact; lowest routes found)

R = difluoromethyl: C=C[O-].O=C=NCC(F)F → C=COCC(F)F.N#C[O-]

barrier, kcal/mol
C=C[O-].O=C=NCCCO → C=COCCCO.N#C[O-]: 27.9 ± 0.7
C=CCN=C=O.C=C[O-] → C=CCOC=C.N#C[O-]: 23.7 ± 0.6
C=C[O-].O=C=NCCF → C=COCCF.N#C[O-]: 26.0 ± 0.7
C=C[O-].CN=C=O → C=COC.N#C[O-]: 18.8 ± 0.5
C=C[O-].CCCN=C=O → C=COCCC.N#C[O-]: 24.2 ± 0.6
C=C[O-].O=C=NCC(F)F → C=COCC(F)F.N#C[O-]: 23.7 ± 0.7
C=C[O-].O=C=NCc1ccc(Cl)cc1 → C=COCc1ccc(Cl)cc1.N#C[O-]: 26.1 ± 1.0
C=C[O-].O=C=NCC1CO1 → C=COCC1CO1.N#C[O-]: 27.0 ± 0.7